[1,4] shift of a group, calculated barrier and reaction energy (gas phase, no zero-point energy; closed-shell steps only)

(barrier, reaction energy; kcal/mol)
[N-]=[N+]=NC([O-])(CF)OO → [O-]/C(CF)=N/N=N\OO: 36 ± 1, 16 ± 1
CC/N=C/C(=O)C(S)[SiH2]C → CC/[N+](=C/C([O-])=C/S)[SiH2]C: 31 ± 1, 19 ± 1
CO/C(F)=C(/C)NN → C/C(=C(/[O-])F)[NH+](C)N: 40 ± 2, -3 ± 1
CCN(C#CF)CF → C=[N+](/[C-]=C(\C)F)CF: 73 ± 1, 7 ± 1
O=C=CSC=S → S=C[O+]=C=C[S-]: 76 ± 2, 65 ± 1
CC1(Cl)C[SiH2]CC(=C=O)S1 → CC1=[S+]/C(=C(/[O-])Cl)C[SiH2]C1: 38 ± 1, 12 ± 1